Isomers by computed energy, kcal/mol (electronic energies, gas phase; best shapes found; machine-learned potential)

isomer,energy
C=CC[C@](C)(O)[C@H](C)P,0
C/C(P)=C(\C)OC(C)C,1 ± 1
C[C@H]1C[C@@](C)([C@H](C)P)O1,2 ± 1
C[C@H]1[CH-][C@@](C)([C@H](C)P)[OH+]1,83 ± 1

---

isomer,energy
CSSC(=N)CC=C=O,0
CSS[C@]12CC(=O)[C@H]1N2,21 ± 2
CSSC12C=C(C1)ON2,143 ± 2

---

isomer,energy
CS(=O)(=O)C1CSCS1,0
CS(=O)(=O)/C=C/SCS,18 ± 1
CS(=O)(O)=C1CSCS1,40 ± 1
C=S(=O)(O)C1CSCS1,47 ± 1
CS(=O)(O)=CCSC=S,53 ± 1
CS1(=O)(O)C2CSC1S2,56 ± 1

---

isomer,energy
CC1=CCC=CO1,0
C=C1OC[C@H]2C[C@@H]12,14 ± 1
C=C=CC/C=C\O,32 ± 1

---

isomer,energy
C=C(/C=N/N)COC,0
COCC1=CN(N)C1,27 ± 1
COCC1C=[N+]([NH-])C1,29 ± 1

---

isomer,energy
NCC/N=N/N,0
NC/C=N/NN,12 ± 1
NN1NCCN1,23 ± 1
NNN1CC1N,28 ± 1

---

isomer,energy
C[C@H]1C[C@H](C#CO)[C@H](C)O1,0
C/C=C(/C#CO)CC(C)O,7 ± 1
CC[C@]1(C#CO)C[C@@H](C)O1,17 ± 1

---

isomer,energy
CCc1cnsc1N,0
CCc1c[nH]sc1=N,15 ± 1
CC/C(C#N)=C/NS,22 ± 1
CCC1(C=N)SC1=N,30 ± 1
CCc1c[n-][sH+]c1=N,52 ± 1
CCC1=C([NH-])[S+]=NC1,60 ± 2

---

isomer,energy
[BH2-]=C=C(C=[OH+])C(O)F,0
BC1=C([C@H](O)F)[C@H]1O,3 ± 1
B=C=C(CO)C(O)F,5 ± 1

---

isomer,energy
COC1CSCSC1,0
COCC1CSCS1,1 ± 1
CO/C=C/CSCS,18 ± 1
COCC(C=S)SC,20 ± 1
COC/C=C/SCS,22 ± 1